Calculated reactions (electronic energies, gas phase; relative to separate molecules)

{"reactant": "FB(F)F.FC(F)(F)O[SiH2]Cl", "reactions_kcal_mol": [{"product": "FB(F)OC(F)(F)F.F[SiH2]Cl", "barrier": 15.8, "error": 0.8}, {"product": "FBF.F[SiH](Cl)OC(F)(F)F", "barrier": 24.5, "error": 0.8}, {"product": "FB(F)Cl.F[SiH2]OC(F)(F)F", "barrier": 25.1, "error": 0.8}]}

{"reactant": "Cl[SiH2]c1ccccc1.FB(F)F", "reactions_kcal_mol": [{"product": "FB(F)Cl.F[SiH2]c1ccccc1", "barrier": 25.1, "error": 0.8}]}

{"reactant": "FB(F)F.F[SiH2]Cl", "reactions_kcal_mol": [{"product": "FBF.F[SiH](F)Cl", "barrier": 24.7, "error": 0.5}, {"product": "FB(F)Cl.F[SiH2]F", "barrier": 25.5, "error": 0.5}]}

{"reactant": "FB(F)F.Fc1ccc([SiH2]Cl)cc1", "reactions_kcal_mol": [{"product": "FBF.Fc1ccc([SiH](F)Cl)cc1", "barrier": 24.8, "error": 0.9}]}

{"reactant": "Cl[SiH2]c1cccs1.FB(F)F", "reactions_kcal_mol": [{"product": "F[B-](F)=C1C=CC=[S+]1.F[SiH2]Cl", "barrier": 22.8, "error": 0.8}, {"product": "FBF.F[SiH](Cl)c1cccs1", "barrier": 22.9, "error": 0.8}, {"product": "FB(F)Cl.F[SiH2]c1cccs1", "barrier": 25.4, "error": 0.8}, {"product": "FB(F)[C@H]1C=C([SiH2]Cl)S[C@H]1F", "barrier": 48.8, "error": 0.8}, {"product": "F.F[B-](F)=C1C=C[S+]=C1[SiH2]Cl", "barrier": 50.6, "error": 0.8}]}

{"reactant": "COC[SiH2]Cl.FB(F)F", "reactions_kcal_mol": [{"product": "C[O+](C[SiH2]Cl)[B-](F)(F)F", "barrier": 2.3, "error": 0.6, "type": "addition"}, {"product": "COC[SiH](F)Cl.FBF", "barrier": 23.9, "error": 0.6}, {"product": "COC[SiH2]F.FB(F)Cl", "barrier": 26.0, "error": 0.7}, {"product": "COC([SiH2]Cl)B(F)F.F", "barrier": 61.4, "error": 0.6}]}

{"reactant": "C1=CCC=C1.FC(F)(F)O[SiH2]Cl", "reactions_kcal_mol": [{"product": "FC(F)(F)O[Si@H](Cl)[C@H]1C=CCC1", "barrier": 24.1, "error": 0.9, "type": "addition"}, {"product": "FC(F)(F)O[SiH](Cl)C1CC=CC1", "barrier": 40.4, "error": 0.9, "type": "addition"}, {"product": "FC(F)(F)O[SiH](Cl)C1=CC=CC1.[H][H]", "barrier": 58.0, "error": 0.8}, {"product": "F[C@H]1C=CC[C@H]1C(F)(F)O[SiH2]Cl", "barrier": 97.3, "error": 0.8}]}

{"reactant": "C1=CCC=C1.C=C(C)[SiH2]Cl", "reactions_kcal_mol": [{"product": "C[C@]1([SiH2]Cl)C[C@H]2C=C[C@@H]1C2", "barrier": 16.9, "error": 0.7, "type": "[4+2] cycloaddition"}, {"product": "C=C(C)[Si@H](Cl)[C@@H]1C=CCC1", "barrier": 25.8, "error": 0.7, "type": "addition"}, {"product": "CC(C)([SiH2]Cl)C1C=CC=C1", "barrier": 28.0, "error": 0.7, "type": "addition"}, {"product": "C=C(C)[C@H]1C=C[C@@H]([SiH2]Cl)C1", "barrier": 46.0, "error": 0.7}, {"product": "C=C(CC1C=CCC1)[SiH2]Cl", "barrier": 48.3, "error": 2.1, "type": "addition"}]}